[R]C=C[O-] ([1,2] hydrogen shift): computed barriers for 21 substituents R (electronic energies, gas phase; closed-shell steps only; lowest routes found; from a machine-learned potential)

R = fluoro: [O-]/C=C/F → O/[C-]=C/F

barrier, kcal/mol
CN(C)/C=C/[O-] → CN(C)/C=[C-]/O: 65.7 ± 0.5
CC(C)(C)/C=C/[O-] → CC(C)(C)/C=[C-]/O: 67.2 ± 0.4
CC(=O)N/C=C/[O-] → CC(=O)N/C=[C-]/O: 67.3 ± 0.6
[O-]/C=C/F → O/[C-]=C/F: 67.3 ± 0.4
CC(C)/C=C/[O-] → CC(C)/C=[C-]/O: 68.5 ± 0.4
CC/C=C/[O-] → CC/C=[C-]/O: 68.6 ± 0.4
[O-]/C=C/C1CC1 → O/[C-]=C/C1CC1: 68.9 ± 0.4
[O-]/C=C/Cc1ccccc1 → O/[C-]=C/Cc1ccccc1: 68.9 ± 0.5
C=C[O-] → C=[C-]O: 69.9 ± 0.3
Nc1ccc(/C=C/[O-])cc1 → Nc1ccc(/C=[C-]/O)cc1: 70.4 ± 0.7
COc1ccc(/C=C/[O-])cc1 → COc1ccc(/C=[C-]/O)cc1: 70.5 ± 0.5
[O-]/C=C/c1ccc(F)cc1 → O/[C-]=C/c1ccc(F)cc1: 70.8 ± 0.7
C[Si](C)(C)/C=C/[O-] → C[Si](C)(C)/C=[C-]/O: 71.0 ± 0.6
[O-]/C=C/c1ccccc1 → O/[C-]=C/c1ccccc1: 71.4 ± 0.4
[O-]/C=C/c1ccc(Cl)cc1 → O/[C-]=C/c1ccc(Cl)cc1: 71.5 ± 0.7
[O-]/C=C/c1ccc(C(F)(F)F)cc1 → O/[C-]=C/c1ccc(C(F)(F)F)cc1: 72.6 ± 0.9
CC#C/C=C/[O-] → CC#C/C=[C-]/O: 72.8 ± 0.4
[O-]/C=C/c1ccncc1 → O/[C-]=C/c1ccncc1: 72.9 ± 0.7
CP(C)/C=C/[O-] → CP(C)/C=[C-]/O: 73.2 ± 0.5
C#C/C=C/[O-] → C#C/C=[C-]/O: 73.5 ± 0.4
N#C/C=C/[O-] → N#C/C=[C-]/O: 74.3 ± 0.5